Retro-[4+2] cycloaddition, calculated (gas phase, no zero-point energy; closed-shell steps only; from a machine-learned potential)

barrier in kJ/mol
- OC1(CBr)CN=C=C(Cl)O1 → C=C(O)CBr.N#CC(=O)Cl: 62 ± 3
- CC1=CC(C)C=C=N1 → C#CC.C/C=C\C#N: 148 ± 9
- C[C@@H]1C(Cl)=COC[C@H]1CCl → C/C=C(\Cl)C=O.C=CCCl: 230 ± 3
- CCC1N=C=N/C(=N\CN)O1 → CCC=O.N#CN=C=NCN: 37 ± 3
- CC1=C(C)NSNC1 → C=C(C)C(C)=N.N=S: 177 ± 2
- CN1C(O)=C=CCC1(C)Br → C/N=C(/C)Br.C=CC#CO: 207 ± 3
- CC1C=C(O)OCC1 → C/C=C/C(=O)O.C=C: 185 ± 1
- CN1C=NCNC1=C=O → C=N/C=N/C.N=C=C=O: 272 ± 3
- CC1NC(F)=NOC1=O → CC=C=O.N=C(F)N=O: 331 ± 3
- OC1(CBr)CN=C=C(Cl)O1 → C=NC#CCl.O=C(O)CBr: 150 ± 3